Calculated reactions, lowest barriers found (electronic energies, gas phase; products apart; ±1.7 kJ/mol)

Reactions of NO/C(SCBr)=C(\S)Br
→ N.O=C(SCBr)C(=S)Br: activation energy 82 kJ/mol, reaction energy -184 kJ/mol  (loss of ammonia)

Reactions of CC(C)COC1(C)C=CC1
→ C=C/C=C(\C)OCC(C)C: activation energy 121 kJ/mol, reaction energy -50 kJ/mol  (ring opening)
→ CC(C)CO[C@]1(C)[C@H]2C[C@H]21: activation energy 343 kJ/mol, reaction energy 72 kJ/mol

Reactions of O=C1C=CC2=C(C2)O1
→ O=C=C/C=C1/CC1=O: activation energy 61 kJ/mol, reaction energy 0 kJ/mol  (ring opening)
→ OC1=C=CC2=C(C2)O1: activation energy 308 kJ/mol, reaction energy 244 kJ/mol  ([1,3] hydrogen shift)